Easiest computed reactions found for COC(=O)OCCO, by partner (electronic energies, gas phase; relative to the pair in contact; products in contact; machine-learned potential, ±0.7 kcal/mol)

barrier and reaction energy in kcal/mol
cyanomethanide → CCC#N.O=C([O-])OCCO   10.1   -54.1
methanethiolate → CSC.O=C([O-])OCCO   10.7   -31.4
methoxymethyl cation → C=O.COC(=O)[O+](C)CCO   16.9   3.7
bromide → CBr.O=C([O-])OCCO   19.9   7.0
chloride → COC(=O)[O-].OCCCl   24.2   9.7